Computed barriers and reaction energies (gas phase, no zero-point energy; ±0.7 kcal/mol)

CC1=C2CCOC1=C[CH2:1][S:2]2>>CC1=C(C=[CH2:1])OCCC1=[S:2]
broken C1-S2
activation energy 2 kcal/mol, ΔE = -63 kcal/mol

CC1=C2SC[CH:2]=C1OC[CH2:1]2>>CC1=C2OC[CH:1]=C1SC[CH2:2]2
broken C1-H3; formed C2-H3
activation energy 34 kcal/mol, ΔE = -17 kcal/mol